Calculated start, saddle point and product (gas phase, no zero-point energy; machine-learned potential, ±3 kJ/mol)

CC1=CC1(C)C(=O)Br → C=C=C/C(C)=C(\O)Br

15
reactant, positions in Å
C 0.645 2.057 -0.374
C 0.087 0.907 0.357
C -0.463 0.331 1.369
C -0.146 -0.584 0.209
C -1.236 -1.117 -0.692
C 1.095 -1.399 0.414
O 1.927 -1.233 1.240
Br 1.348 -2.864 -0.894
H 0.105 2.206 -1.308
H 1.689 1.865 -0.621
H 0.582 2.962 0.223
H -0.886 0.346 2.355
H -1.579 -2.098 -0.365
H -0.904 -1.209 -1.725
H -2.079 -0.430 -0.657

15
transition state, 168 kJ/mol above the reactant
C 1.151 2.040 -0.011
C -0.068 1.523 0.391
C -0.766 0.529 0.879
C -0.392 -0.712 0.186
C -1.518 -1.454 -0.475
C 0.947 -1.000 -0.030
O 1.956 -0.370 0.365
Br 1.313 -2.533 -1.185
H 1.182 2.642 -0.911
H 1.753 0.950 -0.050
H 1.724 2.449 0.821
H -1.666 0.617 1.473
H -1.367 -2.528 -0.391
H -1.599 -1.216 -1.536
H -2.462 -1.195 0.003

15
product, 12 kJ/mol relative to the reactant
C 0.994 2.644 0.527
C 0.177 1.636 0.346
C -0.650 0.628 0.170
C -0.344 -0.765 -0.182
C -1.541 -1.657 -0.334
C 0.925 -1.182 -0.351
O 2.043 -0.444 -0.237
Br 1.383 -2.954 -0.795
H 1.267 3.296 -0.293
H 1.802 0.468 -0.013
H 1.412 2.858 1.503
H -1.705 0.846 0.299
H -1.258 -2.687 -0.525
H -2.169 -1.319 -1.159
H -2.149 -1.630 0.572

Bond lengths, start to saddle to product (Å; atoms in order): C1-H10 1.09, 1.25, 2.38; C2-C4 1.52, 2.27, 2.51; O7-H10 3.62, 1.40, 0.97


CC(=O)NCCl.O=[N+]=O → C=[NH+]C(C)=O.O=[N+]([O-])Cl (halogen transfer)

15
reactant, positions in Å
C 1.768 0.194 0.324
Cl 1.666 1.870 -0.369
N 0.894 -0.720 -0.312
C -0.446 -0.673 -0.107
C -1.260 -1.725 -0.792
O -0.934 0.196 0.615
H 1.520 0.298 1.373
H 2.797 -0.113 0.196
H 1.265 -1.353 -0.998
H -2.307 -1.583 -0.547
H -1.127 -1.662 -1.871
H -0.942 -2.715 -0.470
O -0.492 2.415 1.996
N -0.953 2.512 0.982
O -1.444 2.702 -0.003

15
transition state, 49 kJ/mol above the reactant
C 1.596 0.041 0.435
Cl 1.439 2.046 -0.396
N 0.829 -0.803 -0.247
C -0.588 -0.786 -0.060
C -1.331 -1.857 -0.779
O -1.052 0.077 0.638
H 1.221 0.362 1.395
H 2.664 -0.041 0.302
H 1.220 -1.327 -1.015
H -2.391 -1.753 -0.578
H -1.150 -1.780 -1.851
H -0.983 -2.836 -0.448
O -0.065 2.542 1.874
N -0.309 2.691 0.754
O -1.094 3.062 -0.006

15
product, 29 kJ/mol relative to the reactant
C 1.509 -0.149 0.681
Cl 0.712 2.459 -0.954
N 0.866 -1.021 0.004
C -0.656 -1.029 -0.002
C -1.214 -2.083 -0.883
O -1.184 -0.213 0.668
H 0.940 0.554 1.279
H 2.589 -0.137 0.652
H 1.367 -1.693 -0.569
H -2.296 -2.033 -0.859
H -0.856 -1.935 -1.903
H -0.877 -3.064 -0.542
O 0.097 2.633 1.573
N -0.159 3.210 0.563
O -0.831 4.142 0.305

Changing bonds at start, saddle and product (Å; atoms numbered as listed): C1-Cl2 1.82, 2.18, 3.18; Cl2-N14 3.02, 2.19, 1.90